Partners for CC(=O)CC1CS1: lowest calculated barriers found (gas phase, electronic energies; relative to separate molecules; from a machine-learned potential)

- hydrogen chloride → C[C@@](O)(Cl)C[C@@H]1CS1 (barrier 27.5 ± 0.6 kcal/mol, reaction energy -8.9 ± 0.6 kcal/mol)
- hydrazine → C[C@@](O)(C[C@H]1CS1)NN (barrier 28.8 ± 0.6 kcal/mol, reaction energy -13.8 ± 0.6 kcal/mol)
- hydroxylamine → C[C@@](O)(C[C@@H]1CS1)NO (barrier 30.7 ± 0.6 kcal/mol, reaction energy -13.1 ± 0.6 kcal/mol)
- isoprene → CC1=CCO[C@@](C)(C[C@H]2CS2)C1 (barrier 32.5 ± 0.8 kcal/mol, reaction energy -21.5 ± 0.8 kcal/mol)
- formonitrile oxide → C[C@@]1(C[C@@H]2CS2)OC=NO1 (barrier 33.2 ± 0.7 kcal/mol, reaction energy -35.6 ± 0.7 kcal/mol)
- pyrrole → C[C@@]1(C[C@@H]2CS2)O[C@H]2C=C[C@@H]1N2 (barrier 33.3 ± 0.8 kcal/mol, reaction energy 16.9 ± 0.8 kcal/mol)
- ammonia → C[C@@](N)(O)C[C@H]1CS1 (barrier 34.7 ± 0.6 kcal/mol, reaction energy -8.1 ± 0.6 kcal/mol)
- hydrogen cyanide → C/C(=C\C1CS1)OC=N (barrier 38.9 ± 0.6 kcal/mol, reaction energy 3.4 ± 0.6 kcal/mol)
- hydrogen sulfide → C[C@@](O)(S)C[C@@H]1CS1 (barrier 42.7 ± 0.6 kcal/mol, reaction energy -8.4 ± 0.6 kcal/mol)
- 1-methoxybutadiene → C/C=C\[C@@H](OC)[C@H](C(C)=O)[C@@H]1CS1 (barrier 43.2 ± 2.2 kcal/mol, reaction energy -20.2 ± 0.9 kcal/mol)
- N,N-dimethylvinylamine → CC(=O)C[C@@H]1S[C@@H]1[C@H](C)N(C)C (barrier 53.8 ± 0.8 kcal/mol, reaction energy -19.7 ± 0.8 kcal/mol)